Calculated relative energies of isomers, kJ/mol (gas phase, electronic energies; best shapes found; machine-learned potential, ±2 kJ/mol)

C=CC(C=O)P(C)C < CP(C)C1=CCOC1 < C=C/C(=C/O)P(C)C < CP(C)C1C=CCO1
0, 7, 11, 15

O=CCOCOCS < O[C@H]1CO[C@@H]1OCS < O/C=C/OCOCS
0, 34, 43